Computed reactions, easiest found (gas phase, no zero-point energy; reactants and products apart; closed-shell steps only)

CN(O)CC(C)(O)C(=N)P

| product | barrier (kJ/mol) | reaction energy (kJ/mol) | kind |
|---|---|---|---|
| CN1CC(C)(O)C(=N)P1.O | 250 ± 9 | -156 ± 3 | loss of water |
| C=NCC(C)(O)C(=N)P.O | 258 ± 3 | -84 ± 3 | loss of water |
| C/N=C\C(C)(O)C(=N)P.O | 297 ± 3 | -66 ± 3 | loss of water |

C#CO[C@]12COC[C@H]1N2

| product | barrier (kJ/mol) | reaction energy (kJ/mol) | kind |
|---|---|---|---|
| C1OCC2N=C12.C=C=O | 172 ± 3 | 53 ± 3 | loss of ketene |
| O=C=C[C@]12COC[C@H]1N2 | 269 ± 3 | -174 ± 3 | [1,3] shift of a group |
| C1OCC2=C1N2.C=C=O | 287 ± 3 | 199 ± 3 | loss of ketene |
| C#COC1=COCC1N | 321 ± 3 | -28 ± 3 |  |
| C#CO.C1OCC2N=C12 | 322 ± 3 | 194 ± 3 |  |

CNC1=C(C)C1F

| product | barrier (kJ/mol) | reaction energy (kJ/mol) | kind |
|---|---|---|---|
| C/N=C1C=C/1C.F | 131 ± 2 | 72 ± 2 | loss of hydrogen fluoride |
| CN[C]/C(C)=C/F | 169 ± 2 | 33 ± 2 | ring opening |
| C/N=C\C(C)=C/F | 324 ± 2 | -85 ± 2 |  |
| C/N=C/C(C)=C/F | 329 ± 2 | -108 ± 2 |  |
| C/N=C1C(C)=C\1F.[H][H] | 366 ± 2 | 186 ± 2 | loss of hydrogen |

CC1=NCC(C)O/C1=N\N

| product | barrier (kJ/mol) | reaction energy (kJ/mol) | kind |
|---|---|---|---|
| C/C=C/N=C(/C)C(=O)NN | 273 ± 3 | 28 ± 3 |  |
| C=CC/N=C(C)\C(O)=N\N | 289 ± 3 | 87 ± 3 |  |
| C/C=C/N=C(C)\C(O)=N\N | 291 ± 3 | 57 ± 3 |  |
| C=NC(C)=C=NN.CC=O | 299 ± 3 | 247 ± 3 | retro-[4+2] cycloaddition |
| CC(=O)C/N=C(C)\C=N\N | 389 ± 3 | 51 ± 3 |  |

CN1CNCCN1

| product | barrier (kJ/mol) | reaction energy (kJ/mol) | kind |
|---|---|---|---|
| C=NCCNNC | 264 ± 2 | 71 ± 2 |  |
| C=NCNCCN | 305 ± 2 | -29 ± 2 |  |
| C[NH+]1CNC[CH-]N1 | 316 ± 2 | 308 ± 2 | hydrogen shift |
| CN1C[NH2+]C[CH-]N1 | 334 ± 2 | 316 ± 2 | hydrogen shift |
| C=NCN(C)NC | 467 ± 2 | 74 ± 2 |  |

C#CC1=NCC=CN1

| product | barrier (kJ/mol) | reaction energy (kJ/mol) | kind |
|---|---|---|---|
| C#CC#N.C=CC=N | 208 ± 2 | 102 ± 2 | retro-[4+2] cycloaddition |
| C#CC1=N[CH-]C=C[NH2+]1 | 233 ± 2 | 181 ± 2 | hydrogen shift |
| C=C=C1N=CC=CN1 | 345 ± 2 | -4 ± 2 | [1,5] hydrogen shift |
| C#C[C@H]1N=C[C@H]2CN21 | 350 ± 2 | 105 ± 2 |  |

CC1(C)OCCC=C1N

| product | barrier (kJ/mol) | reaction energy (kJ/mol) | kind |
|---|---|---|---|
| CC1(C)OCCCC1=N | 277 ± 3 | -7 ± 3 | [1,3] hydrogen shift |
| C=C(C)/C(N)=C\CCO | 290 ± 3 | 60 ± 3 |  |
| C[C@]12C[C@@]1(N)CCCO2 | 326 ± 3 | 60 ± 3 |  |

C=C1NC1(O)F.CC1=C[SiH]1N

| product | barrier (kJ/mol) | reaction energy (kJ/mol) | kind |
|---|---|---|---|
| C[C@]1(CC2=N[C@]2(O)F)C[Si@@H]1N | 90 ± 3 | -144 ± 3 | addition |
| C[C@H]1[C@H](CC2=N[C@@]2(O)F)[Si@H]1N | 111 ± 3 | -137 ± 3 | addition |
| C[C@]1(CC2=N[C@@]2(O)F)C[Si@@H]1N | 111 ± 3 | -143 ± 3 | addition |
| C=C1[C@H](C[C@@H]2N[C@]2(O)F)[Si@@H]1N | 158 ± 3 | -110 ± 3 | addition |

B[C@H]1[C@H](C#CC)N1C

| product | barrier (kJ/mol) | reaction energy (kJ/mol) | kind |
|---|---|---|---|
| [BH2-]=C/[N+](C)=C\C#CC | 102 ± 2 | -37 ± 2 | ring opening |
| [BH2-]=C1C(C#CC)[NH+]1C | 222 ± 2 | 89 ± 2 | [1,2] hydrogen shift |
| BC(C=C=C=C)NC | 248 ± 2 | 14 ± 2 |  |

C=C(C)/N=C(/C)C=S

| product | barrier (kJ/mol) | reaction energy (kJ/mol) | kind |
|---|---|---|---|
| CC1=NC(C)(C=S)C1 | 124 ± 2 | 11 ± 2 | ring closure (ring of 4) |

C#CC1(C)CO1

| product | barrier (kJ/mol) | reaction energy (kJ/mol) | kind |
|---|---|---|---|
| C#CC(C)C=O | 213 ± 8 | -86 ± 1 |  |
| C#CC(=C)CO | 252 ± 1 | -47 ± 1 |  |
| CC1=C=COC1 | 260 ± 1 | 52 ± 1 | [1,3] shift of a group |
| C#CCC(C)=O | 299 ± 9 | -111 ± 1 |  |
| C#CC=C.C=O | 352 ± 1 | 39 ± 1 | loss of formaldehyde |

CC(O)(C(F)=S)C1=C(N)C1

| product | barrier (kJ/mol) | reaction energy (kJ/mol) | kind |
|---|---|---|---|
| C[C@]1(O)[C@@](F)(S)[C@]12CC2=N | 99 ± 3 | 42 ± 3 |  |
| C=C([C]N)C(C)(O)C(F)=S | 160 ± 3 | 9 ± 3 | ring opening |
| C[C@]1(O)C(=S)[C@]12CC2=N.F | 161 ± 3 | 117 ± 3 | loss of hydrogen fluoride |
| C/C(C(F)=S)=C1/CC1=N.O | 206 ± 3 | 24 ± 3 | loss of water |
| C[C@](O)(C1=CC1=[NH2+])[C@H](F)[S-] | 216 ± 3 | 31 ± 3 | [1,4] hydrogen shift |
| C=C(C(F)=S)C1=C(N)C1.O | 255 ± 3 | 24 ± 3 | loss of water |
| CC(=C=N)C(C)(O)C(F)=S | 323 ± 3 | -101 ± 3 |  |